Isomers by computed energy, kJ/mol (gas phase, no zero-point energy; best shapes found; from a machine-learned potential, ±1.4 kJ/mol)

CC(=O)C(N)C(=O)O  0
NC(CC=O)C(=O)O  19
N/C=C/COC(=O)O  32
N/C(=C\CO)C(=O)O  36
N[C@H](C(=O)O)[C@@H]1CO1  117
OC1(O)N[C@H]1[C@@H]1CO1  259

C=C(CCC)C(C)=O  0
C=C1CCCOC1C  24
C/C=C(/C)CCC=O  29
C/C=C(\C)CCC=O  31
C=CC(=C)CCCO  76
C=CCC(=C)C(C)O  79
C=C1CC[CH-][OH+]C1C  372